Loss of isocyanic acid, calculated (gas phase, electronic energies; products apart; closed-shell steps only; ±0.6 kcal/mol)

barrier, reaction energy in kcal/mol
- COC(C)(NN)C(N)=O → COC(C)NN.N=C=O: 97.2, +18.1
- C=C(C#CCP)C(N)=O → C=CC#CCP.N=C=O: 83.1, +19.0
- CB(C)C(C)C(N)=O → CCB(C)C.N=C=O: 81.6, +17.6
- CC#CC(F)(Br)OC=N → CC=C=C(F)Br.N=C=O: 53.8, -5.9
- C=C(NO)C(C)C(N)=O → C=C(CC)NO.N=C=O: 87.2, +19.0